Ring closure (ring of 4): 6 computed examples (gas phase, electronic energies; closed-shell steps only; ±0.6 kcal/mol)

(reaction energy; kcal/mol)
C=N/C(=C\NC)CC>>CCC1=NCC1NC  2.8
O=C=C1OCC1=C=C=S>>O=C1C(=C=S)C2=C1OC2  25.5
C=CC=C=NC(C)CC>>CCC(C)/N=C1\C=CC1  2.5
CC(=C=NN)/C(O)=N/O>>CC1=C(O)N(O)/C1=N/N  14.3
C/C(=C\C(=O)F)CS>>CC1(CS)C=C(F)O1  37.4
S=C1COCC(Br)=N1>>BrC12COCC(=N1)S2  49.3